Calculated relative energies of isomers, eV (electronic energies, gas phase; best shapes found; machine-learned potential, ±0.03 eV)

COc1ccc(CC(O)O)cc1  0.00
COC1=CC=C2C[C@@H](O)O[C@H]2C1  1.00
COC1C=CC(=CC(O)O)C=C1  1.52

---

Cn1cccc(N)c1=O  0.00
N[C@@]12C[C@@H]1C=CNC2=O  0.90
C/C(N)=C/C=C\N=C=O  1.01
C/C(N)=C\C=C/N=C=O  1.03
CC1(N)C=CC=NC1=O  1.13
C[C@@]12N[C@@H]1C=CNC2=O  1.16
C=C(N)/C=C\CN=C=O  1.44
C[C@@]12N[C@@H]1CC=NC2=O  1.58

---

OCCn1cccc1  0.00
OCCC1C=CC=N1  0.35
C1=CN2CCOC2C1  0.54

---

O=CNCCCS  0.00
N[C@@H]1CCS[C@@H]1O  0.09
NCCCSC=O  0.35
NCCCOC=S  0.79
N=CCCSCO  0.85

---

C=C1CSC[C@@H](OC)[Si@@H]1C=O  0.00
CO[C@@H]1CSC=C2C[C@@H](O)[Si@H]21  0.45
C=C1CSCC(OC)/[Si]1=C\O  0.93
C=C1CSCC([OH+]C)/[Si]1=C\[O-]  2.32

---

CC(C)C[C@@H]1C=CC[C@H]1C  0.00
C=C1CCCC1CC(C)C  0.04
C=CC/C(C)=C/CC(C)C  0.71